Easiest reactions found, calculated (gas phase, electronic energies; reactants and products apart; closed-shell steps only; from a machine-learned potential, ±0.9 kcal/mol)

Reactant: O=C(O)C(N[SiH3])c1ccc(Cl)cc1
Product: O=C(O)[C@H]1N[SiH2][C@H]2C=C(Cl)CC=C12
Barrier: 61.7 kcal/mol
Reaction energy: 10.0 kcal/mol

Reactant: O=C(O)C(N[SiH3])c1ccc(Cl)cc1
Product: O=C=O.[SiH3]NCc1ccc(Cl)cc1
Barrier: 76.3 kcal/mol
Reaction energy: -4.1 kcal/mol

Reactant: O=C(O)C(N[SiH3])c1ccc(Cl)cc1
Product: O.O=C=C(N[SiH3])c1ccc(Cl)cc1
Barrier: 83.2 kcal/mol
Reaction energy: 37.3 kcal/mol

Reactant: O=C(O)C(N[SiH3])c1ccc(Cl)cc1
Product: O=C(O)[C@H]1N([SiH3])[C@]12C=CC(Cl)=CC2
Barrier: 87.8 kcal/mol
Reaction energy: 42.5 kcal/mol

Reactant: C#[N+][O-].COCC1=CC(=O)C=CC1=O
Product: COC[C@]12ON=C[C@H]1C(=O)C=CC2=O
Barrier: 14.6 kcal/mol
Reaction energy: -37.6 kcal/mol

Reactant: CSC1=C(O)C1.O=C=C1CCN1
Product: CSC12CC1(O)[NH+]1CCC1=C2[O-]
Barrier: 8.5 kcal/mol
Reaction energy: -44.9 kcal/mol